Lowest calculated barriers found (electronic energies, gas phase; products apart; closed-shell steps only)

Reactions of C=CN[C@@H](C)[C@H](C)F

| product | barrier (kJ/mol) | reaction energy (kJ/mol) | kind |
|---|---|---|---|
| C=CC(C)F.CC=N | 238 ± 2 | 80 ± 2 |  |
| C=CNC(C)C=C.F | 249 ± 2 | 74 ± 2 | loss of hydrogen fluoride |
| C/C=C(\C)F.CC=N | 256 ± 2 | 67 ± 2 |  |
| C/C=N/[C@@H](C)[C@H](C)F | 266 ± 2 | -21 ± 2 | [1,3] hydrogen shift |
| C=CN/C(C)=C/C.F | 272 ± 2 | 51 ± 2 | loss of hydrogen fluoride |

Reactions of COCCC(N)C#N

| product | barrier (kJ/mol) | reaction energy (kJ/mol) | kind |
|---|---|---|---|
| C=CC(N)C#N.CO | 304 ± 2 | 73 ± 2 | loss of methanol |
| C=COC.N=C=CN | 317 ± 2 | 209 ± 2 |  |
| COCCC(=N)C=N | 319 ± 2 | 47 ± 2 |  |
| CCOC.N#CC=N | 469 ± 2 | 97 ± 2 |  |

Reactions of C=C[C@@H]1C[C@@]1(F)OC(=O)S

| product | barrier (kJ/mol) | reaction energy (kJ/mol) | kind |
|---|---|---|---|
| C=C[C@@H]1C[C@@]1(F)OC(O)=S | 155 ± 3 | 38 ± 3 | [1,3] hydrogen shift |
| C=C[C@@H]1C[C@]1(O)F.O=C=S | 163 ± 3 | -24 ± 3 |  |
| O=C(S)OC1(F)C=CCC1 | 215 ± 9 | -132 ± 3 | [1,3] shift of a group |
| C=CC(CC(=O)F)C(=O)S | 262 ± 3 | -126 ± 3 |  |
| C=CC1=C(F)C1.O=C(O)S | 262 ± 3 | 169 ± 3 |  |
| C=CC1C=C1F.O=C(O)S | 263 ± 3 | 187 ± 3 |  |
| C=CC(CC(=O)S)C(=O)F | 265 ± 3 | -122 ± 3 |  |

Reactions of C=NN(O)/N=C(\Br)C(C)O

| product | barrier (kJ/mol) | reaction energy (kJ/mol) | kind |
|---|---|---|---|
| C#N.C[C@@H](O)[C@@H](Br)/N=N/O | 142 ± 3 | -94 ± 3 | loss of hydrogen cyanide |
| CC(O)/C(Br)=N/N=N/CO | 184 ± 3 | -152 ± 3 | [1,3] shift of a group |
| C=NN=O.CC(O)C(=N)Br | 199 ± 3 | -14 ± 3 |  |
| C=N/N=N/C(Br)=C(\C)O.O | 245 ± 3 | -122 ± 3 | loss of water |

Reactions of N#CC(N)CS

| product | barrier (kJ/mol) | reaction energy (kJ/mol) | kind |
|---|---|---|---|
| C=S.N=C=CN | 240 ± 2 | 239 ± 2 |  |
| NC1[C]NSC1 | 254 ± 2 | 174 ± 2 |  |
| N.N#C/C=C/S | 279 ± 2 | 54 ± 2 | loss of ammonia |
| C=S.N#CCN | 416 ± 2 | 118 ± 2 |  |

Reactions of CS[Si](C)(C)C(=O)C#N

| product | barrier (kJ/mol) | reaction energy (kJ/mol) | kind |
|---|---|---|---|
| CS[Si](C)(C)C#N.[C-]#[O+] | 133 ± 3 | -67 ± 3 | loss of carbon monoxide |
| C/[Si-]=[S+]/C.CC(=O)C#N | 256 ± 3 | 183 ± 3 |  |
| C=S.C[SiH](C)C(=O)C#N | 323 ± 3 | 219 ± 3 |  |
| C[Si]1(C)SCC(=N)C1=O | 398 ± 3 | -22 ± 3 |  |
| CS[Si]1(C)CC(=N)C1=O | 412 ± 3 | 65 ± 3 |  |

Reactions of N#CC(N)(CB(O)O)CC(=O)O

| product | barrier (kJ/mol) | reaction energy (kJ/mol) | kind |
|---|---|---|---|
| N=C1OC(=O)CC1(N)CB(O)O | 225 ± 4 | -7 ± 4 |  |
| C=C(O)O.N#CC(=N)CB(O)O | 227 ± 4 | 152 ± 4 |  |
| N#CC1(CB(O)O)CC(O)(O)N1 | 252 ± 4 | 96 ± 4 |  |
| N=C1OB(O)CC1(N)CC(=O)O | 258 ± 4 | -18 ± 4 |  |
| N#CC(N)(C=C=O)CB(O)O.O | 331 ± 4 | 131 ± 4 | loss of water |

Reactions of N#CC(N)(COc1ccccc1)B(O)O

| product | barrier (kJ/mol) | reaction energy (kJ/mol) | kind |
|---|---|---|---|
| N#C[C@@]1(B(O)O)CO[C@]2(C=CC=CC2)N1 | 322 ± 4 | 80 ± 4 |  |
| N#CC(N)(C=O)B(O)O.c1ccccc1 | 460 ± 5 | 28 ± 4 |  |

Reactions of C/N=N/Cc1cccs1

| product | barrier (kJ/mol) | reaction energy (kJ/mol) | kind |
|---|---|---|---|
| C[N-]/[NH+]=C\c1cccs1 | 246 ± 3 | 56 ± 3 | [1,2] hydrogen shift |
| CN/N=C/c1cccs1 | 254 ± 3 | -21 ± 3 | [1,3] hydrogen shift |
| C=NN1CC12CC=CS2 | 257 ± 3 | 140 ± 3 |  |
| C/N=N/C=C1/CC=CS1 | 371 ± 3 | 57 ± 3 | [1,3] hydrogen shift |

Reactions of CC(=O)CCC(N)(C#N)C(C)(C)C

| product | barrier (kJ/mol) | reaction energy (kJ/mol) | kind |
|---|---|---|---|
| C=C(O)CCC(N)(C#N)C(C)(C)C | 290 ± 4 | 49 ± 4 | [1,3] hydrogen shift |
| CC(=O)C/C=C(\C#N)C(C)(C)C.N | 313 ± 4 | 46 ± 4 | loss of ammonia |
| C=C=O.CCC(N)(C#N)C(C)(C)C | 405 ± 4 | 126 ± 4 | loss of ketene |

Reactions of C=C(N)C(O)(F)OC(C)C

| product | barrier (kJ/mol) | reaction energy (kJ/mol) | kind |
|---|---|---|---|
| C=C(N)C(=O)OC(C)C.F | 146 ± 3 | -20 ± 3 | loss of hydrogen fluoride |
| CC(C)O[C@@]1(F)O[C@@]1(C)N | 154 ± 3 | 47 ± 3 |  |
| C=C(N)C(=O)F.CC(C)O | 182 ± 3 | 24 ± 3 |  |

Reactions of C/N=N\CC1CCC1

| product | barrier (kJ/mol) | reaction energy (kJ/mol) | kind |
|---|---|---|---|
| C.N#[N+][CH-]C1CCC1 | 211 ± 2 | 21 ± 2 | loss of methane |
| C1=CCC1.C=NNC | 246 ± 3 | 92 ± 2 |  |
| C=[NH+][N-]CC1CCC1 | 253 ± 2 | 41 ± 2 | [1,2] hydrogen shift |
| C1CCC1.C=NN=C | 324 ± 2 | 54 ± 2 |  |